Easiest computed reactions found for C[Si](C)(C)CC(=O)F, by partner (gas phase, no zero-point energy; reactants and products apart; closed-shell steps only)

dimethylamine: CN(C)C(=O)C[Si](C)(C)C.F, barrier 18 ± 1 kcal/mol, ΔE -9 ± 1 kcal/mol
boron trifluoride: C[Si](C)(C)CC(F)(F)OB(F)F, barrier 21 ± 1 kcal/mol, ΔE 5 ± 1 kcal/mol
hydrazine: C[Si](C)(C)CC(=O)NN.F, barrier 23 ± 1 kcal/mol, ΔE -12 ± 1 kcal/mol
ozone: C[Si](C)(COOO)CC(=O)F, barrier 27 ± 2 kcal/mol, ΔE -39 ± 1 kcal/mol
nitrone: CN(CCC(=O)F)O[Si](C)(C)C, barrier 31 ± 1 kcal/mol, ΔE -42 ± 1 kcal/mol
hydrazoic acid: C[Si](C)(C)CC(=O)N=[N+]=[N-].F, barrier 33 ± 1 kcal/mol, ΔE -3 ± 1 kcal/mol
hydrogen sulfide: C[Si](C)(C)CC(O)(F)S, barrier 44 ± 1 kcal/mol, ΔE 3 ± 1 kcal/mol
trimethylamine: CC.CN(C)[Si](C)(C)CC(=O)F, barrier 102 ± 1 kcal/mol, ΔE -16 ± 1 kcal/mol